CN(C)/C=C\F with 6 partners: lowest computed barriers found (electronic energies, gas phase; relative to separate molecules; closed-shell steps only; ±0.7 kcal/mol)

| partner | products | barrier (kcal/mol) | reaction energy (kcal/mol) |
|---|---|---|---|
| furan | CN(C)[C@@H]1[C@H](F)[C@H]2C=C[C@@H]1O2 | 29.4 | -9.8 |
| methanethiol | CSC(CF)N(C)C | 30.8 | -22.0 |
| aniline | CN(C)C(CF)Nc1ccccc1 | 49.3 | -18.6 |
| silane | CN(C)CC(F)[SiH3] | 50.2 | -24.4 |
| dimethylamine | CN(C)C(CF)N(C)C | 53.2 | -19.0 |
| trimethylphosphine | C[NH+](C)[CH-]C(F)CP(C)C | 66.6 | +24.9 |